Calculated reaction energies (gas phase, no zero-point energy; relative to separate molecules; products apart, ions in contact)

**CCP12=CC1=C2O**
1. C#C/C(O)=P\CC; ΔE = -36 ± 1 kcal/mol
2. C#C/C(O)=P/CC; ΔE = -36 ± 1 kcal/mol

* * *

**CNC1=C[C@@H](C)[C@@H]1N**
1. C/C=C\C(=C/N)NC; ΔE = -5 ± 1 kcal/mol
2. C/N=C1/C[C@@H](C)[C@@H]1N; ΔE = -3 ± 1 kcal/mol

* * *

**CC1(F)CNC1=O**
1. C=[NH+]/C([O-])=C(\C)F; ΔE = +41 ± 1 kcal/mol
2. C=C(C)F.N=C=O; ΔE = +6 ± 1 kcal/mol
3. CC1(F)CN=C1O; ΔE = +15 ± 1 kcal/mol
4. C=C1CNC1=O.F; ΔE = +16 ± 1 kcal/mol
5. C=N.CC(F)=C=O; ΔE = +53 ± 1 kcal/mol
6. CC1=CNC1=O.F; ΔE = +26 ± 1 kcal/mol
7. CC1(F)CN1C=O; ΔE = +17 ± 1 kcal/mol

* * *

**C=C1NC(O)N1C**
1. C/N=C(\C)NC=O; ΔE = -29 ± 1 kcal/mol
2. CC(=N)N(C)C=O; ΔE = -32 ± 1 kcal/mol
3. C=C([N-]C)/[NH+]=C\O; ΔE = +40 ± 1 kcal/mol
4. CC1=NC(O)N1C; ΔE = -4 ± 1 kcal/mol

* * *

**O=C1N=C=NN1.S=NC1C=N1**
1. OC1=NC#[N+]N1.[S-]/N=C1C=N\1; ΔE = -30 ± 2 kcal/mol

* * *

**C#CC(=O)C(C)(ON)C(=C)C**
1. C/C(CC=C=C=O)=C(/C)ON; ΔE = -1 ± 1 kcal/mol